Calculated reaction energies (gas phase, no zero-point energy; ±3 kJ/mol)

C=C=NC1=[C:1]=C([SH:2])OC=C1 → C=C=Nc1ccoc(=[S:2])[cH:1]1 ([1,3] hydrogen shift): broken S2–H3; formed C1–H3; energy change -210 kJ/mol

C=C=NC1=C=[C:1](S)[O:2]C=C1 → C=C=N/C(C#[C:1]S)=C/C=[O:2] (ring opening): broken C1–O2; energy change -51 kJ/mol

SC1=[C:2]=C(N=C=[CH2:1])C=CO1 → Sc1occ/c(=N/C#[CH:1])[cH:2]1 ([1,5] hydrogen shift): broken C1–H3; formed C2–H3; energy change -146 kJ/mol